Computed reactions, easiest found (gas phase, electronic energies; reactants and products apart; ±0.8 kcal/mol)

**C=[N+]=[N-].CC(=O)NCC(=O)N=[N+]=[N-]**
→ CC(=O)NCC1(N=[N+]=[N-])CN=NO1: activation energy 12.4 kcal/mol   ΔE -0.9 kcal/mol
→ CC1(NCC(=O)N=[N+]=[N-])N=NCO1: activation energy 30.9 kcal/mol   ΔE -6.1 kcal/mol
→ CC(=O)N(CN=N)CC(=O)N=[N+]=[N-]: activation energy 49.6 kcal/mol   ΔE -8.7 kcal/mol


**CNC.[N-]=[N+]=NC(=O)CC=O**
→ C[NH+](C)/N=N\N=C(/[O-])CC=O: activation energy 17.0 kcal/mol   ΔE +15.9 kcal/mol
→ CNC[N+](=N)/N=C(\[O-])CC=O: activation energy 59.4 kcal/mol   ΔE -2.9 kcal/mol


**CNC.[N-]=[N+]=NC(=O)CC(=O)O**
→ CN(C)C(O)(CC(=O)O)N=[N+]=[N-]: activation energy 29.4 kcal/mol   ΔE -8.6 kcal/mol
→ C[NH+](C)/N=C(/[O-])CC(=O)O.N#N: activation energy 29.7 kcal/mol   ΔE -32.6 kcal/mol


**CC(=O)N=[N+]=[N-].CNC**
→ C/C([O-])=N/N=N\[NH+](C)C: activation energy 21.7 kcal/mol   ΔE +21.1 kcal/mol
→ CN(C)C(C)(O)N=[N+]=[N-]: activation energy 29.9 kcal/mol   ΔE -3.5 kcal/mol